Lowest calculated barriers found (electronic energies, gas phase; products apart)

From CCC(C)SC#CN

| product | barrier (kcal/mol) | reaction energy (kcal/mol) | kind |
|---|---|---|---|
| C/C=C/C.NC=C=S | 45.4 ± 0.6 | 15.8 ± 0.6 |  |
| C/C=C\C.NC=C=S | 46.4 ± 0.6 | 16.9 ± 0.6 |  |
| C=CCC.NC=C=S | 46.8 ± 0.6 | 18.3 ± 0.6 |  |
| CC/C(C)=[S+]\[C-]=C\N | 58.3 ± 0.6 | 28.4 ± 0.6 | [1,4] hydrogen shift |
| CCC(C)S[C]C=N | 73.3 ± 0.6 | 24.1 ± 0.6 | [1,2] hydrogen shift |


From C=N/C=C(\C)CC(C)F

| product | barrier (kcal/mol) | reaction energy (kcal/mol) | kind |
|---|---|---|---|
| C=C(/C=N\C)CC(C)F | 41.4 ± 0.6 | 6.8 ± 0.6 | [1,5] hydrogen shift |
| C[C@H](F)C[C@]1(C)C=NC1 | 45.4 ± 0.6 | 8.4 ± 0.6 | ring closure (ring of 4) |
| C=N/C=C(C)/C=C/C.F | 60.2 ± 0.6 | 10.4 ± 0.6 | loss of hydrogen fluoride |


From C=CN(C)/C(CC)=N/C(=O)Br

| product | barrier (kcal/mol) | reaction energy (kcal/mol) | kind |
|---|---|---|---|
| Br.C=CN(C)/C(=C/C)N=C=O | 22.3 ± 0.8 | 21.2 ± 0.8 | loss of hydrogen bromide |
| C=CN(C)C(=C/C)/N=C(\O)Br | 35.3 ± 0.8 | 22.2 ± 0.8 | [1,5] hydrogen shift |
| C#C.CC/C(=N\C)NC(=O)Br | 63.9 ± 0.8 | 41.9 ± 0.8 | loss of acetylene |
| C=CN(C)[C@H]1N=C(Br)O[C@H]1C | 74.4 ± 0.8 | 17.8 ± 0.8 |  |
| C=CN(C)C(=C)/N=C(/Br)OC | 87.3 ± 0.8 | 40.8 ± 0.8 | [1,5] shift of a group |


From N=N[C@H]1C(=C=O)[C@@H]1C1=CC1

| product | barrier (kcal/mol) | reaction energy (kcal/mol) | kind |
|---|---|---|---|
| O=C1NN=C/C1=C\C1=CC1 | 13.4 ± 0.7 | -64.8 ± 0.7 | [3,3] sigmatropic shift |
| [NH-][N+]1=C/C(=C/C2=CC2)C1=O | 23.2 ± 2.1 | -14.7 ± 0.7 | [2,3] sigmatropic shift |
| N/N=C\C(=C=C=O)C1=CC1 | 43.4 ± 2.1 | -18.3 ± 0.7 |  |
| N=NC(C=C=O)C=C1C=C1 | 68.0 ± 0.7 | -10.5 ± 0.7 |  |